Partners for C=NCC(=C)C: lowest calculated barriers found (electronic energies, gas phase; reactants and products apart; closed-shell steps only; from a machine-learned potential, ±3 kJ/mol)

| partner | products | barrier (kJ/mol) | reaction energy (kJ/mol) |
|---|---|---|---|
| hydrogen bromide | C=NCC(C)(C)Br | 95 | -99 |
| isoprene | C=NCC1(C)CC=C(C)CC1 | 108 | -183 |
| 1,3-butadiene | C=C(C)CN1CC=CCC1 | 108 | -147 |
| hydrogen fluoride | C=C(C)CNCF | 115 | -64 |
| pyridine | C=NC[C@@]1(C)C[C@@H]2C=C[C@H]1N=C2 | 132 | -21 |
| trimethylphosphine | C.C=NC(C(=C)C)P(C)C | 402 | -5 |